Calculated reactions (gas phase, no zero-point energy; closed-shell steps only; machine-learned potential, ±0.03 eV)

# C[C@H](N=O)[C@@](C)(O)/C=N\O
1. C/C=N/O.CC(=O)/C=N\O; barrier 1.23 eV
2. C/C=N/O.C=C(O)/C=N\O; barrier 1.90 eV
3. C/C(O)=C\N=O.CCN=O; barrier 2.78 eV
4. C=C(/C=N\O)C(C)N=O.O; barrier 3.12 eV  (loss of water)
5. C=NO.CC(=O)C(C)N=O; barrier 3.91 eV


# C=C(CBr)CCC(C)=S
1. CC1(S)CC/C(=C\Br)C1; barrier 1.63 eV
2. C=C1CCC(C)(CBr)S1; barrier 1.80 eV
3. C=C(CBr)C/C=C(\C)S; barrier 2.62 eV  ([1,3] hydrogen shift)
4. C=C(S)CCC(=C)CBr; barrier 2.65 eV  ([1,3] hydrogen shift)
5. C=C1CC[C@](C)(S)[C@@H]1Br; barrier 2.84 eV


# CC(O)C(F)(F)C=S
1. CC=O.FC(F)=CS; barrier 1.81 eV  (loss of acetaldehyde)
2. C[C@H]1O[C@H](S)C1(F)F; barrier 1.87 eV
3. C=CO.FC(F)=CS; barrier 2.18 eV
4. C/C(O)=C(\F)C=S.F; barrier 3.03 eV  (loss of hydrogen fluoride)
5. CC(O)C(F)=C=S.F; barrier 3.19 eV  (loss of hydrogen fluoride)
6. C=CC(F)(F)C=S.O; barrier 3.25 eV  (loss of water)
7. O[C@H]1C[C@@H](S)C1(F)F; barrier 3.26 eV
8. C.O=CC(F)(F)C=S; barrier 4.08 eV  (loss of methane)


# CON(C)C(=O)CBr
1. C/N=C(/O)CBr.C=O; barrier 2.20 eV  (loss of formaldehyde)
2. C/N=C(\O)CBr.C=O; barrier 2.36 eV  (loss of formaldehyde)
3. CON(C)/C(O)=C\Br; barrier 2.76 eV  ([1,3] hydrogen shift)
4. C=NC(=O)CBr.CO; barrier 2.94 eV  (loss of methanol)